Calculated reactions (gas phase, no zero-point energy; closed-shell steps only)

Cc1c(O)cn(S)c1N
  CC1C(=[NH2+])N(S)C=C1[O-]   barrier 73 ± 1 kcal/mol  ([1,3] hydrogen shift)
  CC1=C([NH-])[NH+](S)C=C1O   barrier 74 ± 1 kcal/mol  ([1,3] hydrogen shift)
  CC1=C(O)CN(S)C1=N   barrier 89 ± 1 kcal/mol  ([1,5] hydrogen shift)

CO[SiH2]C(C)CN
  C=CC.CO[SiH2]N   barrier 49 ± 1 kcal/mol  (loss of propene)
  C=C(C)[SiH2]OC.N   barrier 63 ± 1 kcal/mol  (loss of ammonia)
  C.C[C@H]1C[NH2+][Si@H]1[O-]   barrier 88 ± 1 kcal/mol  (loss of methane)
  C.CC(C=N)[SiH2]O   barrier 88 ± 1 kcal/mol  (loss of methane)
  C=N.CC[SiH2]OC   barrier 102 ± 1 kcal/mol

C=C1[C@H](CC)CC[C@@]1(C)CC
  C=C.CCC1CCC(C)=C1C   barrier 57 ± 1 kcal/mol  (loss of ethylene)
  C=CC(CC)/C(C)=C(\C)CC   barrier 89 ± 2 kcal/mol
  C#CC(C)(CC)CCCCC   barrier 110 ± 1 kcal/mol

CCC1(Cl)NC(C)=CO1
  CCc1nc(C)co1.Cl   barrier 5 ± 1 kcal/mol  (loss of hydrogen chloride)
  CC/C(Cl)=N/C(C)C=O   barrier 69 ± 1 kcal/mol

C=CC/C(=C\CCO)CO
  C=CCC(C=C)CO.C=O   barrier 48 ± 1 kcal/mol  (loss of formaldehyde)
  CC1C/C(=C\CCO)CO1   barrier 55 ± 1 kcal/mol
  C=C/C=C(/CO)CC=C.O   barrier 72 ± 1 kcal/mol  (loss of water)
  C#C.C=C(CO)CCCO   barrier 73 ± 1 kcal/mol  (loss of acetylene)
  C=CC[C@H](CO)[C@@H]1CCO1   barrier 75 ± 1 kcal/mol
  C=CC/C(=C\C)CO.C=O   barrier 93 ± 1 kcal/mol  (loss of formaldehyde)
  OCC1=CCC(O)CCC1   barrier 98 ± 1 kcal/mol

C[C@H]1CC[C@]2(C)N=C12
  C[C@H]1CC[C@@]1(C)C#N   barrier 28 ± 2 kcal/mol
  C=C1CCC(C)C1=N   barrier 33 ± 2 kcal/mol
  C/C=C1N=C/1C.C=C   barrier 53 ± 1 kcal/mol  (retro-[4+2] cycloaddition)
  CC12CCC3(C)[C-]1[NH+]23   barrier 73 ± 1 kcal/mol